[1,3] shift of a group: 9 computed examples (gas phase, electronic energies; closed-shell steps only; machine-learned potential)

(barrier, reaction energy; kcal/mol)
NSC(=C=O)[C@@H]1C[C@H]1F>>NSC1=CCC(F)C1=O  52.5 ± 0.6  -30.4 ± 0.6
FC1(Cl)CC=C1Br>>FC1CC(Cl)=C1Br  66.5 ± 0.5  -0.6 ± 0.5
CC1=C2OC[C@@H]1O[C@@H]2F>>C[C@@]12C[C@@H]1O[C@H](F)C2=O  25.0 ± 2.1  -76.0 ± 2.1
O=CN1C(=S)C1Cl>>O=C/N=C1/SC1Cl  31.6 ± 0.5  -9.0 ± 0.5
O=CN1C(=S)C1Cl>>O=CSC1=NC1Cl  44.3 ± 0.5  2.9 ± 0.5
C=C=C(C)CO>>C=C(C)C(=C)O  66.0 ± 0.3  -20.0 ± 0.2
O=C1[NH+]=C(O[B-](F)(F)F)C=C1C(F)F>>O=C1NC(F)(OB(F)F)C=C1C(F)F  33.2 ± 1.0  19.1 ± 1.0
C=C=C(F)Cl>>FCC#CCl  70.7 ± 0.4  3.5 ± 0.4
C/C=C(/C)C(C)(S)Br>>C/C(Br)=C(\C)C(C)S  57.8 ± 2.1  -1.5 ± 0.6